Calculated start, saddle point and product (gas phase, no zero-point energy; ±0.6 kcal/mol)

CC/N=C(\CC)C(F)CF → C=C(F)/C(CC)=N/CC.F (loss of hydrogen fluoride)

Start (Å)
C -0.98 2.18 1.64
C 0.29 1.36 1.52
N 0.51 0.97 0.14
C 0.11 -0.17 -0.28
C -0.60 -1.24 0.50
C 0.33 -2.41 0.84
C 0.46 -0.51 -1.72
F -0.50 -1.37 -2.24
C 0.55 0.70 -2.60
F 1.03 0.32 -3.84
H -0.95 3.03 0.96
H -1.85 1.58 1.38
H -1.10 2.55 2.65
H 0.26 0.51 2.20
H 1.15 1.97 1.81
H -1.43 -1.61 -0.11
H -1.02 -0.82 1.41
H 1.18 -2.06 1.43
H 0.72 -2.87 -0.07
H -0.20 -3.17 1.40
H 1.41 -1.06 -1.75
H -0.43 1.15 -2.73
H 1.24 1.43 -2.17

Saddle point (Å), 66 kcal/mol above the start
C -0.88 2.18 1.91
C 0.33 1.34 1.54
N 0.31 1.04 0.11
C -0.15 -0.07 -0.30
C -0.70 -1.21 0.52
C 0.34 -2.31 0.71
C -0.03 -0.34 -1.76
F -0.90 -1.29 -2.24
C 0.40 0.62 -2.68
F 2.05 -0.23 -2.98
H -0.94 3.07 1.29
H -1.80 1.61 1.77
H -0.83 2.48 2.96
H 0.39 0.45 2.16
H 1.24 1.92 1.72
H -1.57 -1.61 0.01
H -1.04 -0.83 1.49
H 1.21 -1.93 1.23
H 0.67 -2.70 -0.26
H -0.07 -3.14 1.28
H 1.21 -0.67 -2.11
H 0.09 0.58 -3.71
H 0.85 1.52 -2.29

Product (Å), 5 kcal/mol from the start
C -0.80 2.14 2.02
C 0.35 1.29 1.51
N 0.20 1.08 0.07
C -0.31 0.00 -0.36
C -0.80 -1.18 0.44
C 0.28 -2.25 0.54
C -0.38 -0.12 -1.84
F -1.00 -1.24 -2.26
C 0.11 0.73 -2.74
F 2.67 -0.94 -1.91
H -0.87 3.07 1.46
H -1.74 1.61 1.92
H -0.65 2.38 3.07
H 0.42 0.36 2.07
H 1.29 1.83 1.65
H -1.68 -1.59 -0.04
H -1.10 -0.85 1.43
H 1.17 -1.87 1.04
H 0.59 -2.59 -0.45
H -0.08 -3.12 1.09
H 1.92 -0.44 -2.12
H -0.01 0.53 -3.80
H 0.59 1.63 -2.39

Bond lengths, start to saddle to product (Å; atoms in order): C7–H21 1.09, 1.34, 2.34; C9–F10 1.38, 1.88, 3.17; F10–H21 2.54, 1.28, 0.93


CCC(O)O/N=C/S → CCC(O)ONC=S ([1,3] hydrogen shift)

Start (Å)
C 0.18 -1.20 2.06
C -0.54 0.09 1.73
C 0.02 0.79 0.51
O -0.53 2.06 0.30
O -0.24 -0.07 -0.58
N 0.59 0.28 -1.66
C 0.20 -0.31 -2.72
S 1.05 -0.12 -4.23
H -0.24 -1.67 2.95
H 1.24 -1.02 2.24
H 0.09 -1.91 1.24
H -1.61 -0.09 1.56
H -0.47 0.80 2.56
H 1.09 0.95 0.58
H -1.49 1.96 0.26
H -0.67 -0.95 -2.74
H 1.98 0.71 -3.73

Saddle point (Å), 33 kcal/mol above the start
C 0.39 -1.09 2.10
C -0.36 0.17 1.70
C 0.09 0.72 0.36
O -0.52 1.93 0.04
O -0.22 -0.29 -0.60
N 0.38 0.04 -1.82
C -0.16 -0.35 -2.93
S 0.92 0.08 -4.17
H 0.08 -1.43 3.09
H 1.47 -0.91 2.14
H 0.22 -1.89 1.39
H -1.43 -0.03 1.64
H -0.21 0.96 2.43
H 1.16 0.91 0.33
H -1.47 1.84 0.15
H -1.11 -0.86 -2.99
H 1.39 0.47 -2.55

Product (Å), 0 kcal/mol from the start
C 0.48 -0.95 2.18
C -0.46 0.08 1.59
C 0.01 0.64 0.27
O -0.79 1.68 -0.21
O 0.02 -0.46 -0.64
N 0.70 -0.13 -1.81
C -0.00 0.11 -2.93
S 0.66 0.13 -4.42
H 0.12 -1.30 3.14
H 1.48 -0.53 2.33
H 0.57 -1.81 1.52
H -1.46 -0.35 1.43
H -0.58 0.93 2.27
H 1.02 1.05 0.32
H -1.71 1.42 -0.10
H -1.04 0.32 -2.72
H 1.61 -0.55 -1.87

Changing bonds at start, saddle and product (Å; atoms numbered as listed): S8–H17 1.34, 1.73, 2.81; N6–H17 2.53, 1.32, 1.01


CN[C@@]1(C)P[C@H]1Cl → C/N=C(\C)C=P.Cl (loss of hydrogen chloride)

Start (Å)
C -0.34 0.76 -1.80
N 0.47 -0.09 -0.95
C 0.09 -0.10 0.42
C 0.48 1.14 1.19
P -1.58 -0.88 0.99
C 0.21 -1.38 1.17
Cl 0.84 -2.81 0.37
H -0.01 0.65 -2.83
H -1.41 0.51 -1.73
H -0.22 1.80 -1.52
H 0.51 -1.03 -1.31
H 1.56 1.25 1.17
H 0.02 2.02 0.75
H 0.14 1.07 2.22
H -1.73 -1.60 -0.22
H 0.61 -1.31 2.17

Saddle point (Å), 17 kcal/mol above the start
C 0.23 0.75 -1.85
N 0.17 -0.29 -0.85
C 0.08 -0.12 0.44
C 0.24 1.24 1.03
P -1.91 -1.54 1.39
C -0.18 -1.28 1.27
Cl 1.06 -2.84 0.31
H 0.64 0.33 -2.77
H -0.77 1.14 -2.06
H 0.86 1.57 -1.52
H 0.25 -1.28 -1.12
H 1.24 1.62 0.80
H -0.49 1.93 0.63
H 0.11 1.18 2.11
H -2.21 -1.13 0.07
H 0.33 -1.28 2.22

Product (Å), 1 kcal/mol from the start
C 0.54 0.66 -1.62
N 0.09 -0.28 -0.61
C -0.11 0.12 0.59
C 0.12 1.54 1.03
P -1.62 -2.14 1.40
C -0.58 -0.83 1.60
Cl 0.52 -3.06 -1.57
H 0.79 0.10 -2.52
H -0.25 1.37 -1.86
H 1.42 1.22 -1.29
H 0.26 -1.83 -1.08
H 1.18 1.80 0.94
H -0.43 2.23 0.40
H -0.18 1.69 2.06
H -1.85 -1.96 0.01
H -0.25 -0.63 2.61

Bond lengths, start to saddle to product (Å; atoms in order): N2–H11 1.01, 1.02, 1.62; C3–P5 1.93, 2.62, 2.83; C6–Cl7 1.76, 2.21, 4.03; Cl7–H11 2.47, 2.27, 1.35